Isomers by computed energy, kcal/mol (gas phase, electronic energies; best shapes found; ±0.6 kcal/mol)

| isomer | energy |
|---|---|
| CC1CO/C(=C/C(N)=N\S)C1 | 0 |
| CC(C)COC#C/C(N)=N\S | 42 |
| CC(C)COC1=CC(=N)N=[SH]1 | 44 |
| CC(C)COC#CC(=N)NS | 47 |
| CC(C)COC#C/C(N)=[NH+]\[S-] | 49 |

| isomer | energy |
|---|---|
| CN/C=C(\N)B(CN)C(C)N | 0 |
| CN/C=C1\[NH2+][B-]1(CN)C(C)N | 12 |
| CN/C=C(\N)[B-]1(CN)CC1[NH3+] | 31 |

| isomer | energy |
|---|---|
| C=C=CCC(=O)N(C)N | 0 |
| C#CCOC(=C)N(C)N | 37 |
| C#CCO/C(C)=[N+](\C)[NH-] | 50 |

| isomer | energy |
|---|---|
| C[C@@H]1CN[C@@H](C)C1 | 0 |
| C/C=N/CC(C)C | 7 |
| C=CCC(C)CN | 14 |

| isomer | energy |
|---|---|
| CC/C(OC)=C(/O)C(C)=O | 0 |
| C/C=C(/OC)C(O)C(C)=O | 3 |
| C/C=C(/OC)C(=O)C(C)O | 3 |
| CC[C@@]1(OC)O[C@H](C)C1=O | 9 |

| isomer | energy |
|---|---|
| CC1C[SiH2]/C(=C/N)C1 | 0 |
| CC(C)/C=C(\[SiH3])C=N | 19 |
| C[C@@H]1C/C(=C\N)[C@@H]1[SiH3] | 30 |

| isomer | energy |
|---|---|
| CC[C@@]1(C)CN[C@@H](C)S1 | 0 |
| C=C(CC)CNC(C)S | 21 |
| C=C(CC)C[NH2+]C(C)[S-] | 39 |

| isomer | energy |
|---|---|
| C=C(CCC)OCBr | 0 |
| C=CC(C)(C)OCBr | 0 |
| CC1(OCBr)CCC1 | 2 |

| isomer | energy |
|---|---|
| S=C(Br)CCCl | 0 |
| CC(Cl)C(=S)Br | 0 |
| ClCC1(Br)CS1 | 3 |
| C=CC(S)(Cl)Br | 13 |
| S[C@@]1(Br)C[C@@H]1Cl | 16 |
| S[C@@H]1C[C@]1(Cl)Br | 17 |

| isomer | energy |
|---|---|
| C[C@@H]1NC=C[C@@H](C)CN1 | 0 |
| C/C=N\CC(C)CC=N | 8 |
| C/C=N\CC(C)/C=C\N | 10 |